Computed reactions and their energies (electronic energies, gas phase; products apart; machine-learned potential, ±0.7 kcal/mol)

{"reactant": "BrC1=C2CCOC12", "reactions_kcal_mol": [{"product": "C=C1C=C1Br.C=O", "reaction_energy": 21, "type": "retro-[4+2] cycloaddition"}, {"product": "O=CCC1=CC1Br", "reaction_energy": -20}]}

* * *

{"reactant": "NO[C@@H](CCP)[C@](N)(O)Cl", "reactions_kcal_mol": [{"product": "Cl.NOC(CCP)C(N)=O", "reaction_energy": -3, "type": "loss of hydrogen chloride"}, {"product": "Cl.N=C(O)C(CCP)ON", "reaction_energy": 12, "type": "loss of hydrogen chloride"}, {"product": "N=C(Cl)C(CCP)ON.O", "reaction_energy": 15, "type": "loss of water"}, {"product": "C=C[C@H](ON)[C@](N)(O)Cl.P", "reaction_energy": 28}]}